Isomers by computed energy, kJ/mol (gas phase, electronic energies; best shapes found; machine-learned potential)

Cc1cccc(S)c1  0
CC1=CC(=S)C=CC1  77 ± 2
CC1=CC(=S)CC=C1  92 ± 2
CC1=CC=CC(=S)C1  92 ± 2
CC1=C=CC=C(S)C1  308 ± 2

C#CC(=C=O)C=C  0
C#CC1=CCC1=O  1 ± 1
C=C=C1C=CC1=O  8 ± 1
C#C[C@]12C[C@H]1C2=O  99 ± 1
C#CC1=C(O)C=C1  185 ± 1
C#C[C@]12C=C[C@H]1O2  208 ± 1

NC(=O)CC#CC(F)=S  0
C=C=C(OC=N)C(F)=S  118 ± 3
ON/C=C/C#CC(F)=S  248 ± 3
FC(=S)/C=C1\CC2ON12  254 ± 3
FC(=S)C#CCC1NO1  299 ± 3

CCC(C=C=O)CCCN  0
C[C@H]1/C(=C/O)[C@@H]1CCCN  94 ± 3
CCC(C#CO)CCCN  122 ± 3

N/C=C\[C@H]1O[C@H]1O  0
N[C@H]1[C@H]2O[C@@H](O)[C@@H]12  62 ± 2
[NH3+][C@@H]1[CH-][C@@H]1OC=O  210 ± 2

CC1=CPCCC1  0
CC12CCCP1C2  5 ± 2
CC1C=PCCC1  7 ± 2
C=P/C=C(/C)CC  77 ± 2
CC/C=C(/C)C=P  81 ± 2
C=CC/C(C)=C\P  109 ± 2
C=CCC(C)C=P  111 ± 2